Calculated reactions and barriers (electronic energies, gas phase; relative to separate molecules; products apart, ions in contact; closed-shell steps only)

C#CC(C)N[CH2:1][O:2][CH3:3]>>C#CC(C)N[CH3:1].[O:2]=[CH2:3]
broken C1-O2, C3-H4; formed C1-H4
ΔE = +0.55 ± 0.02 eV; barrier 2.90 ± 0.02 eV

C#[C:1][CH:2](C)[NH:3]COC>>C#[CH:1].COC/[N:3]=[CH:2]/C
broken C1-C2, N3-H4; formed C1-H4
ΔE = +0.80 ± 0.02 eV; barrier 3.01 ± 0.02 eV

C#C[CH:1]([CH3:2])[NH:3]COC>>C#C[CH:1]=[CH2:2].COC[NH2:3]
broken C1-N3, C2-H4; formed N3-H4
ΔE = +0.65 ± 0.02 eV; barrier 3.24 ± 0.03 eV

COC[NH:3]C(C)[C:2]#[CH:1]>>COC[N:3]1C(C)[C:2]1=[CH2:1]
broken N3-H4; formed C1-H4, C2-N3
ΔE = +0.14 ± 0.02 eV; barrier 3.75 ± 0.02 eV

C[B:1](P)[C:2]1(C)C=CC[CH2:3]1>>C[BH:1]P.C[C:2]1=[CH:3]CC=C1
broken B1-C2, C3-H4; formed B1-H4
ΔE = +1.07 ± 0.03 eV; barrier 1.39 ± 0.03 eV

C[B:1]([PH2:2])[C:3]1(C)CC[CH:5]=[CH:4]1>>C[B:1]1[PH:2][C@@:3]2(C)CC[CH2:5][C@@H:4]12
broken B1-C3, P2-H6; formed B1-C4, P2-C3, C5-H6
ΔE = -0.10 ± 0.03 eV; barrier 1.64 ± 0.03 eV

CB(C1(C)CC[CH:3]=[CH:2]1)[PH2:1]>>CB1[C@@]2(C)CC[C@@H:3]([PH:1]1)[CH2:2]2
broken P1-H4; formed P1-C3, C2-H4
ΔE = -0.71 ± 0.03 eV; barrier 2.21 ± 0.09 eV

C[B:1]([PH2:2])[C:3]1(C)C=CCC1>>C[B:1]=[PH:2].C[CH:3]1C=CCC1
broken B1-C3, P2-H4; formed C3-H4
ΔE = +1.27 ± 0.03 eV; barrier 2.30 ± 0.03 eV

CB(P)[C:1]1([CH3:2])C=C[CH2:3]C1>>CB(P)[C:1]1=CC=[CH:3]C1.[CH4:2]
broken C1-C2, C3-H4; formed C2-H4
ΔE = +0.31 ± 0.03 eV; barrier 2.96 ± 0.09 eV

CCN1[NH:1][CH:2]1N(C)[SiH3]>>CCN([NH-:1])/[CH:2]=[N+](/C)[SiH3]
broken N1-C2
ΔE = +0.54 ± 0.02 eV; barrier 1.39 ± 0.03 eV

CC[N:1]1N[CH:2]1N(C)[SiH3]>>CC[N-:1]N/[CH:2]=[N+](/C)[SiH3]
broken N1-C2
ΔE = +0.67 ± 0.02 eV; barrier 1.62 ± 0.02 eV

CC[N:1]1[NH:2][CH:3]1N(C)[SiH3]>>CC/[N:1]=[C:3](/N(C)[SiH3])[NH2:2]
broken N1-N2, C3-H4; formed N2-H4
ΔE = -2.03 ± 0.02 eV; barrier 2.16 ± 0.09 eV

CC[N:1]1[NH:2][CH:3]1N(C)[SiH3]>>CC/[N:1]=[C:3](\N(C)[SiH3])[NH2:2]
broken N1-N2, C3-H4; formed N2-H4
ΔE = -1.77 ± 0.02 eV; barrier 2.19 ± 0.09 eV

N[CH:1]1C(=S)N(S)[S:2]1>>N/[CH:1]=C(/[S-])[N+](S)=[S:2]
broken C1-S2
ΔE = +0.30 ± 0.02 eV; barrier 0.71 ± 0.02 eV

CN[C@H]1N(C)[SiH2]N[C@@H:2]([OH:3])[S:1]1>>CNC(N(C)[SiH2]N[CH:2]=[O:3])[SH:1]
broken S1-C2, O3-H4; formed S1-H4
ΔE = -0.50 ± 0.03 eV; barrier 1.17 ± 0.03 eV

CN[C@@H]1S[C@H:1]([OH:2])[NH:3][SiH2]N1C>>CNC(S[CH:1]=[O:2])N(C)[SiH2][NH2:3]
broken C1-N3, O2-H4; formed N3-H4
ΔE = -0.25 ± 0.03 eV; barrier 1.72 ± 0.03 eV

CN[C@H]1N(C)[SiH2][NH:3][C@@H:2](O)[S:1]1>>CNC(N(C)[SiH2]/[N:3]=[CH:2]\O)[SH:1]
broken S1-C2, N3-H4; formed S1-H4
ΔE = +0.19 ± 0.03 eV; barrier 1.75 ± 0.03 eV

CN[C@@H]1S[C@H:1]([OH:2])[NH:3][SiH2]N1C>>CNC1S[CH:1]=[N:3][SiH2]N1C.[OH2:2]
broken C1-O2, N3-H4; formed O2-H4
ΔE = +0.35 ± 0.03 eV; barrier 2.23 ± 0.03 eV

C[NH:1][C@@H:2]1[S:3][C@H](O)N[SiH2:4][N:5]1C>>C/[N:1]=[CH:2]/[NH:5]C.OC1N[SiH2:4][S:3]1
broken N1-H6, C2-S3, Si4-N5; formed S3-Si4, N5-H6
ΔE = +0.69 ± 0.03 eV; barrier 2.35 ± 0.03 eV

F[C@]12C[C@H:2]([CH2:1]1)[CH2:3]O2>>FC1([CH3:1])C[CH:2]=[CH:3]O1
broken C1-C2, C3-H4; formed C1-H4
ΔE = -0.96 ± 0.02 eV; barrier 2.90 ± 0.09 eV

F[C@@:1]12C[C@@H:2]([CH2:3][O:4]1)[CH2:5]2>>F[C:1](C[CH2:2][CH:3]=[O:4])=[CH2:5]
broken C1-O4, C2-C5, C3-H6; formed C2-H6
ΔE = -0.47 ± 0.02 eV; barrier 3.25 ± 0.09 eV

F[C@:1]12C[C@H](C[O:3]1)[CH2:2]2>>F[C:1]1=[CH:2]C(C[OH:3])C1
broken C1-O3, C2-H4; formed O3-H4
ΔE = +0.36 ± 0.02 eV; barrier 3.37 ± 0.02 eV

C[C@@H](P)[C@H:1]1[N:2](O)[C@@:3]1(O)[Cl:4]>>C[C@@H](P)[C@@H:1](/[C:3](O)=[N:2]/O)[Cl:4]
broken C1-N2, C3-Cl4; formed C1-Cl4
ΔE = -1.31 ± 0.03 eV; barrier 1.44 ± 0.09 eV

C[C@@H](P)[C@H]1N(O)[C@@:1]1([OH:2])[Cl:3]>>C[C@@H](P)[C@H]1N(O)[C:1]1=[O:2].[ClH:3]
broken C1-Cl3, O2-H4; formed Cl3-H4
ΔE = +0.68 ± 0.03 eV; barrier 1.76 ± 0.03 eV

C[C@@H](P)[C@@H:1]1[C@](O)(Cl)[N:2]1[OH:3]>>C[C@@H](P)[C:1]1=[N:2][C@@]1(O)Cl.[OH2:3]
broken C1-H4, N2-O3; formed O3-H4
ΔE = -0.82 ± 0.03 eV; barrier 2.76 ± 0.03 eV

CC/[N:2]=C(/N)F.N=C=C(C=N)[SH:1]>>CC[NH:2]C(=[NH2+])F.N=C=C(C=N)[S-:1]
broken S1-H3; formed H3-N2
ΔE = -0.27 ± 0.04 eV; barrier -0.15 ± 0.04 eV